Calculated barriers (gas phase, electronic energies; relative to separate molecules; closed-shell steps only; machine-learned potential)

{
 "reactant": "C[C@@H]1[C@@H]2C[C@H]1S2",
 "reactions_kcal_mol": [
  {
   "product": "C/C=C/CC=S",
   "barrier": 41,
   "error": 2
  },
  {
   "product": "C/C=C\\CC=S",
   "barrier": 44,
   "error": 1
  }
 ]
}

{
 "reactant": "C/N=C/CC(C)(C)S",
 "reactions_kcal_mol": [
  {
   "product": "CNC1CC(C)(C)S1",
   "barrier": 32,
   "error": 1
  },
  {
   "product": "C=C(C)C/C=N/C.S",
   "barrier": 65,
   "error": 1,
   "type": "loss of hydrogen sulfide"
  },
  {
   "product": "CN/C=C/C(C)(C)S",
   "barrier": 66,
   "error": 1,
   "type": "[1,3] hydrogen shift"
  },
  {
   "product": "C/C=N/C.CC(C)=S",
   "barrier": 77,
   "error": 1
  },
  {
   "product": "C/N=C/C(S)C(C)C",
   "barrier": 84,
   "error": 1
  }
 ]
}

{
 "reactant": "C1=NCSN=N1.O=C=C(Br)C=O",
 "reactions_kcal_mol": [
  {
   "product": "N#N.O=C=C(Br)CO/C=N\\C=S",
   "barrier": 38,
   "error": 1
  },
  {
   "product": "O=C=C(Br)C1ON2N=CN1CS2",
   "barrier": 43,
   "error": 1,
   "type": "[4+2] cycloaddition"
  },
  {
   "product": "O=C/C(Br)=C\\[O-].c1nc[s+]nn1",
   "barrier": 46,
   "error": 2,
   "type": "hydrogen transfer between molecules"
  },
  {
   "product": "O=C=C(Br)C(=O)N1C=NNSC1",
   "barrier": 51,
   "error": 1,
   "type": "addition"
  }
 ]
}

{
 "reactant": "C/C(=N\\CS)NC(C)F",
 "reactions_kcal_mol": [
  {
   "product": "C/C(NC[S-])=[NH+]/C(C)F",
   "barrier": 31,
   "error": 1,
   "type": "[1,3] hydrogen shift"
  },
  {
   "product": "C/C(=N\\C(C)F)NCS",
   "barrier": 45,
   "error": 1,
   "type": "[1,3] hydrogen shift"
  },
  {
   "product": "C/C=N/C(C)=N/CS.F",
   "barrier": 49,
   "error": 1,
   "type": "loss of hydrogen fluoride"
  }
 ]
}

{
 "reactant": "C#CC(=O)CF",
 "reactions_kcal_mol": [
  {
   "product": "C#C/C(O)=C\\F",
   "barrier": 69,
   "error": 1,
   "type": "[1,3] hydrogen shift"
  },
  {
   "product": "C=C1C(=O)C1F",
   "barrier": 73,
   "error": 2
  },
  {
   "product": "O=C=C=CCF",
   "barrier": 76,
   "error": 1,
   "type": "[1,3] shift of a group"
  },
  {
   "product": "O=C1C/C1=C\\F",
   "barrier": 77,
   "error": 1
  },
  {
   "product": "C#CCC(=O)F",
   "barrier": 86,
   "error": 1
  },
  {
   "product": "F/C=C1/C=CO1",
   "barrier": 120,
   "error": 1
  }
 ]
}

{
 "reactant": "C[C@@]1(F)CCCO[C@@]1(C)P",
 "reactions_kcal_mol": [
  {
   "product": "CC(=P)C(C)(F)CCCO",
   "barrier": 49,
   "error": 1
  },
  {
   "product": "CC1=CCCOC1(C)P.F",
   "barrier": 58,
   "error": 1,
   "type": "loss of hydrogen fluoride"
  },
  {
   "product": "C=C1OCCCC1(C)F.P",
   "barrier": 68,
   "error": 2
  },
  {
   "product": "C=C(P)C(C)(F)CCCO",
   "barrier": 70,
   "error": 1
  },
  {
   "product": "C=CC[C@@](C)(F)[C@@](C)(O)P",
   "barrier": 81,
   "error": 1
  },
  {
   "product": "C[C@H](P)[C@](C)(F)CCC=O",
   "barrier": 84,
   "error": 2
  },
  {
   "product": "C.CC1(F)CCCOC1=P",
   "barrier": 86,
   "error": 2,
   "type": "loss of methane"
  },
  {
   "product": "CC(=P)OCCCC(C)F",
   "barrier": 87,
   "error": 1
  }
 ]
}

{
 "reactant": "C/C=C(\\F)OCPC",
 "reactions_kcal_mol": [
  {
   "product": "C=PC.CCC(=O)F",
   "barrier": 29,
   "error": 1
  },
  {
   "product": "CCC1(F)CPCO1",
   "barrier": 81,
   "error": 1
  }
 ]
}

{
 "reactant": "C=NC(O)/N=C/CCO",
 "reactions_kcal_mol": [
  {
   "product": "C=CNC(O)N=C.C=O",
   "barrier": 37,
   "error": 1,
   "type": "loss of formaldehyde"
  },
  {
   "product": "C/N=C/O.N#CCCO",
   "barrier": 42,
   "error": 1
  },
  {
   "product": "C#N.O/C=N/CCCO",
   "barrier": 44,
   "error": 1,
   "type": "loss of hydrogen cyanide"
  },
  {
   "product": "C=NC=O.N=CCCO",
   "barrier": 44,
   "error": 1
  },
  {
   "product": "C=N[C@@H](O)N[C@@H]1CCO1",
   "barrier": 59,
   "error": 1
  },
  {
   "product": "C=C/C=N/C(O)N=C.O",
   "barrier": 68,
   "error": 1,
   "type": "loss of water"
  },
  {
   "product": "C=NC(O)N/C=C\\CO",
   "barrier": 74,
   "error": 1,
   "type": "[1,3] hydrogen shift"
  }
 ]
}

{
 "reactant": "F[C@@]1([C@H]2C=CO2)C=NCCC1",
 "reactions_kcal_mol": [
  {
   "product": "O=C/C=C/C1(F)C=NCCC1",
   "barrier": 27,
   "error": 1,
   "type": "ring opening"
  },
  {
   "product": "O=C/C=C\\C1(F)C=NCCC1",
   "barrier": 33,
   "error": 1,
   "type": "ring opening"
  },
  {
   "product": "C1=CC(C2=CN=CCC2)O1.F",
   "barrier": 65,
   "error": 1,
   "type": "loss of hydrogen fluoride"
  },
  {
   "product": "C#C.O=CC1(F)C=NCCC1",
   "barrier": 82,
   "error": 1,
   "type": "retro-[2+2] cycloaddition"
  },
  {
   "product": "C1=NCCCC=1C1C=CO1.F",
   "barrier": 89,
   "error": 1,
   "type": "loss of hydrogen fluoride"
  }
 ]
}

{
 "reactant": "O[C-]1C2O[S+]12",
 "reactions_kcal_mol": [
  {
   "product": "O=CC(O)=S",
   "barrier": 22,
   "error": 2
  },
  {
   "product": "O=C/C=[O+]\\[S-]",
   "barrier": 62,
   "error": 1
  },
  {
   "product": "O=C=COS",
   "barrier": 65,
   "error": 1
  }
 ]
}

{
 "reactant": "CC(C)(/C=N/C=N)B(N)CF",
 "reactions_kcal_mol": [
  {
   "product": "CC(C)=C/N=C\\NB(N)CF",
   "barrier": 31,
   "error": 1,
   "type": "[1,5] shift of a group"
  },
  {
   "product": "C[C@@]1(B(N)CF)C[C@@H]1/N=C\\N",
   "barrier": 47,
   "error": 1
  },
  {
   "product": "C#N.CC(C)(C=N)B(N)CF",
   "barrier": 62,
   "error": 1,
   "type": "loss of hydrogen cyanide"
  },
  {
   "product": "C=C(C)B(N)CF.C=NC=N",
   "barrier": 82,
   "error": 2
  },
  {
   "product": "CC(C)/C=N/C=N.N=BCF",
   "barrier": 92,
   "error": 1
  },
  {
   "product": "CC(C)(/C=N/C#N)B(N)CF.[H][H]",
   "barrier": 102,
   "error": 1,
   "type": "loss of hydrogen"
  }
 ]
}

{
 "reactant": "C=CSN(CCO)SC",
 "reactions_kcal_mol": [
  {
   "product": "CC=S.CS/N=C/CO",
   "barrier": 35,
   "error": 1
  },
  {
   "product": "C=C/S(=N\\CCO)SC",
   "barrier": 50,
   "error": 2,
   "type": "[1,2] shift of a group"
  },
  {
   "product": "CSN1CCOCCS1",
   "barrier": 62,
   "error": 1
  },
  {
   "product": "C=CSN(C=C)SC.O",
   "barrier": 74,
   "error": 1,
   "type": "loss of water"
  },
  {
   "product": "C=CSN(C)SC.C=O",
   "barrier": 102,
   "error": 1,
   "type": "loss of formaldehyde"
  }
 ]
}